Calculated reaction path (gas phase, electronic energies; ±0.03 eV)

CCC1=COCOC1O → C=O.CC/C(C=O)=C/O (retro-[4+2] cycloaddition)

Reactant (Å):
C 0.648 0.339 -2.428
C -0.062 1.035 -1.267
C 0.114 0.317 0.040
C 0.927 0.776 0.998
O 1.113 0.168 2.198
C 0.098 -0.782 2.445
O -0.061 -1.662 1.382
C -0.567 -1.007 0.232
O -1.967 -0.893 0.259
H 1.717 0.273 -2.234
H 0.270 -0.673 -2.575
H 0.499 0.885 -3.358
H 0.318 2.052 -1.164
H -1.127 1.119 -1.492
H 1.517 1.676 0.894
H -0.833 -0.237 2.640
H 0.404 -1.356 3.312
H -0.349 -1.691 -0.584
H -2.194 -0.091 0.735

Transition state (Å), 1.53 eV above it:
C 1.082 -0.116 -2.098
C 0.112 0.934 -1.559
C -0.343 0.649 -0.156
C 0.243 1.221 0.949
O 0.050 0.762 2.142
C 0.262 -1.196 2.065
O 0.183 -1.519 0.853
C -1.199 -0.459 0.113
O -2.104 -0.435 1.087
H 1.977 -0.162 -1.479
H 0.632 -1.109 -2.089
H 1.375 0.113 -3.122
H 0.597 1.912 -1.561
H -0.749 1.016 -2.225
H 0.977 2.021 0.818
H -0.592 -1.317 2.728
H 1.246 -1.165 2.525
H -1.486 -1.128 -0.687
H -1.793 0.226 1.730

Product (Å), at 0.43 eV:
C 1.190 0.023 -1.946
C 0.010 0.939 -1.633
C -0.506 0.758 -0.233
C 0.262 1.254 0.881
O -0.049 1.100 2.067
C 0.496 -1.916 2.028
O 0.785 -1.999 0.859
C -1.659 0.090 0.028
O -2.146 -0.132 1.242
H 2.013 0.195 -1.252
H 0.900 -1.021 -1.847
H 1.559 0.194 -2.957
H 0.304 1.981 -1.780
H -0.801 0.750 -2.337
H 1.183 1.805 0.642
H -0.458 -2.305 2.412
H 1.167 -1.440 2.756
H -2.274 -0.318 -0.763
H -1.510 0.291 1.867

Changing bonds at start, saddle and product (Å; atoms numbered as listed): O5–C6 1.41, 1.97, 3.06; O7–C8 1.42, 1.89, 3.32


[O-]CCCC(Cl)Oc1ccccc1 → OCCC[C-](Cl)Oc1ccccc1 ([1,5] hydrogen shift)

Reactant (Å):
O 2.804 0.419 1.279
C 2.541 -0.707 0.587
C 2.680 -0.532 -0.953
C 2.109 0.815 -1.408
C 0.838 1.124 -0.669
Cl 0.278 2.827 -1.057
O -0.164 0.234 -1.060
C -1.222 0.036 -0.230
C -2.193 -0.848 -0.704
C -3.307 -1.137 0.066
C -3.470 -0.548 1.318
C -2.500 0.331 1.780
C -1.376 0.635 1.018
H 1.501 -1.104 0.746
H 3.191 -1.577 0.850
H 2.182 -1.358 -1.476
H 3.739 -0.552 -1.225
H 1.935 0.856 -2.487
H 2.810 1.600 -1.130
H 1.067 1.112 0.398
H -2.045 -1.299 -1.675
H -4.049 -1.829 -0.310
H -4.337 -0.777 1.922
H -2.609 0.792 2.753
H -0.631 1.315 1.400

Transition state (Å), 0.37 eV above it:
O 2.321 0.263 1.258
C 2.363 -0.874 0.458
C 2.688 -0.549 -1.021
C 2.070 0.788 -1.485
C 0.880 1.133 -0.618
Cl 0.361 2.871 -1.047
O -0.177 0.283 -1.054
C -1.211 0.089 -0.205
C -2.194 -0.809 -0.629
C -3.292 -1.076 0.174
C -3.430 -0.449 1.411
C -2.448 0.445 1.824
C -1.342 0.726 1.030
H 1.398 -1.411 0.471
H 3.111 -1.588 0.831
H 2.327 -1.371 -1.648
H 3.771 -0.495 -1.153
H 1.811 0.763 -2.550
H 2.795 1.588 -1.338
H 1.487 0.868 0.603
H -2.071 -1.288 -1.592
H -4.044 -1.776 -0.167
H -4.286 -0.657 2.039
H -2.541 0.938 2.784
H -0.579 1.415 1.353

Product (Å), at 0.18 eV:
O 2.853 0.178 1.291
C 2.549 -0.914 0.446
C 2.644 -0.553 -1.038
C 2.056 0.832 -1.355
C 0.870 1.135 -0.457
Cl 0.309 2.875 -1.015
O -0.155 0.255 -0.964
C -1.250 0.077 -0.205
C -2.156 -0.898 -0.637
C -3.315 -1.148 0.084
C -3.591 -0.433 1.248
C -2.688 0.537 1.669
C -1.524 0.804 0.956
H 1.538 -1.278 0.658
H 3.249 -1.717 0.688
H 2.112 -1.321 -1.606
H 3.690 -0.578 -1.359
H 1.801 0.890 -2.423
H 2.806 1.597 -1.155
H 2.115 0.800 1.071
H -1.928 -1.444 -1.543
H -4.005 -1.906 -0.265
H -4.496 -0.627 1.808
H -2.893 1.104 2.569
H -0.820 1.559 1.268

Changing bonds at start, saddle and product (Å; atoms numbered as listed): C5–H20 1.09, 1.39, 2.00; O1–H20 2.07, 1.22, 0.99


CO[C@@H](C)[C@H](CF)[C@@H](N)F → CO[C@@H](C)[C@@H](C=N)CF.F (loss of hydrogen fluoride)

Reactant (Å):
C -0.280 -0.639 2.666
O 0.040 -1.017 1.345
C 0.465 0.074 0.539
C 1.935 0.377 0.770
C 0.159 -0.340 -0.897
C 0.651 0.656 -1.923
F 0.146 1.933 -1.655
C -1.324 -0.658 -1.067
N -2.165 0.433 -0.765
F -1.488 -1.105 -2.405
H 0.594 -0.272 3.211
H -1.053 0.134 2.672
H -0.656 -1.526 3.167
H -0.139 0.951 0.784
H 2.552 -0.460 0.441
H 2.241 1.277 0.237
H 2.123 0.545 1.828
H 0.697 -1.271 -1.095
H 0.319 0.379 -2.921
H 1.736 0.736 -1.909
H -1.599 -1.507 -0.450
H -1.934 1.259 -1.298
H -3.137 0.198 -0.891

Transition state (Å), 1.94 eV above it:
C -0.151 -0.496 2.797
O 0.067 -0.909 1.463
C 0.526 0.131 0.617
C 2.009 0.397 0.791
C 0.181 -0.349 -0.795
C 0.572 0.628 -1.889
F 0.066 1.896 -1.581
C -1.277 -0.661 -0.887
N -2.178 0.261 -0.933
F -2.416 -1.197 -2.774
H 0.770 -0.159 3.276
H -0.888 0.311 2.836
H -0.533 -1.357 3.335
H -0.040 1.045 0.831
H 2.586 -0.481 0.505
H 2.325 1.246 0.184
H 2.235 0.637 1.828
H 0.726 -1.277 -0.971
H 0.141 0.325 -2.841
H 1.652 0.721 -1.968
H -1.631 -1.677 -0.904
H -1.891 1.225 -1.028
H -2.964 -0.104 -1.506

Product (Å), at 0.28 eV:
C -0.157 -0.722 2.718
O 0.176 -1.020 1.379
C 0.601 0.112 0.638
C 2.057 0.441 0.915
C 0.342 -0.254 -0.830
C 0.860 0.783 -1.800
F 0.345 2.041 -1.489
C -1.119 -0.574 -1.017
N -1.986 0.137 -1.618
F -4.467 -0.719 -1.731
H 0.706 -0.369 3.286
H -0.945 0.034 2.764
H -0.519 -1.643 3.166
H -0.029 0.970 0.899
H 2.699 -0.364 0.559
H 2.347 1.373 0.432
H 2.220 0.562 1.983
H 0.903 -1.177 -1.019
H 0.558 0.549 -2.821
H 1.944 0.855 -1.757
H -1.461 -1.501 -0.569
H -1.603 1.006 -1.984
H -3.586 -0.366 -1.716

Changing bonds at start, saddle and product (Å; atoms numbered as listed): C8–F10 1.42, 2.27, 3.43; N9–H23 1.01, 1.04, 1.68; F10–H23 2.59, 1.76, 0.95